Calculated relative energies of isomers, kJ/mol (gas phase, electronic energies; best shapes found)

[C-]#[N+]C(=O)/C(F)=N\C < [C-]#[N+]/C(O)=C(\F)N=C < [C-]#[N+]C(=O)[C-](F)[NH+]=C
0, 32 ± 2, 74 ± 3

---

SB1CCCC1 < CC1CCB1S < C=CCCBS < SBCC1CC1
0, 89 ± 2, 103 ± 2, 130 ± 2

---

CP(C)O/N=C/CCCl < CP(C)/C(CCCl)=N\O < CP(C)C(CCCl)N=O < CP1C(CCCl)[N+]1(C)[O-]
0, 30 ± 3, 88 ± 3, 151 ± 3

---

CP(C)/C(CC#N)=N\O < CC(CC#N)P(C)N=O < CP(C)C(CC#N)N=O < CP1C(CC#N)[N+]1(C)[O-] < CP(C)C(C=C=N)N=O < C=C=NO/N=C/P(C)C
0, 55 ± 9, 63 ± 3, 130 ± 3, 170 ± 3, 287 ± 3

---

CCC/C=C(\CC(C)C)N=O < C=C[C@@H](C)[C@@H](CC(C)C)N=O < CC(C)CC(N=O)C1CCC1
0, 35 ± 3, 45 ± 3

---

CC1N[SiH2]N(P)C/C1=C/Cl < CC(=N)[C@@H]1CN([SiH3])P[C@H]1Cl < CC1(N)PN([SiH3])C/C1=C/Cl < CC(=N)/C(=C\Cl)CN([SiH3])P
0, 46 ± 3, 88 ± 3, 136 ± 3